Computed reactions, easiest found (gas phase, electronic energies; reactants and products apart; from a machine-learned potential, ±0.03 eV)

B/C(C)=C(\C)C1=NCCC1C

| product | barrier (eV) | reaction energy (eV) | kind |
|---|---|---|---|
| CC1=C2[C@H](C)CCN2B[C@@H]1C | 2.19 | -2.10 |  |
| B/C(C)=C(\C)C(N=C)C(=C)C | 4.00 | 1.12 |  |

* * *

Cc1ncc(CO)o1.NC#CON

| product | barrier (eV) | reaction energy (eV) | kind |
|---|---|---|---|
| CC1=NCC(CO)(C(=C=N)ON)O1 | 1.14 | -1.40 | addition |
| Cc1ncc(CO/C(N)=C/ON)o1 | 1.56 | -2.04 | addition |

* * *

CC(F)C=C=N.COCC(=N)O

| product | barrier (eV) | reaction energy (eV) | kind |
|---|---|---|---|
| CO/C=C(/O)N/C(N)=C/C(C)F | 1.79 | -0.67 | addition |

* * *

CC(S)/N=C(/N)O

| product | barrier (eV) | reaction energy (eV) | kind |
|---|---|---|---|
| C/C=N/C(N)=O.S | 0.86 | 0.23 | loss of hydrogen sulfide |
| C/C=N\C(N)=O.S | 0.99 | 0.36 | loss of hydrogen sulfide |
| CC(S)NC(=N)O | 2.01 | 0.04 | [1,3] hydrogen shift |
| C.NC(=O)/N=C/S | 2.50 | 0.17 | loss of methane |
| C.NC(=O)/N=C\S | 2.58 | 0.18 | loss of methane |

* * *

C/C=N\NC=N.CC1=CC(O)C1

| product | barrier (eV) | reaction energy (eV) | kind |
|---|---|---|---|
| C=C1C[C@H](O)[C@@H]1[C@H](C)NNC=N | 1.68 | -0.68 | addition |
| C/C=N\N.CC1=CC(OC=N)C1 | 2.40 | -0.01 |  |

* * *

CON/C(CS)=C(/O)C#N

| product | barrier (eV) | reaction energy (eV) | kind |
|---|---|---|---|
| C=O.N#CC(O)C(=N)CS | 1.26 | -1.07 | loss of formaldehyde |
| C=C(NOC)C(=O)C#N.S | 1.55 | 0.50 | loss of hydrogen sulfide |
| CON[C@]1([C@@H](O)C#N)CS1 | 1.76 | 0.05 |  |
| CO/N=C(\CS)C(O)=C=N | 2.05 | 0.62 | [1,5] hydrogen shift |